Calculated reactions and barriers (electronic energies, gas phase; relative to separate molecules; products apart, ions in contact; closed-shell steps only)

CCOC(C)([SH:1])[N:2](C)C → CCOC(C)([S-:1])[NH+:2](C)C ([1,3] hydrogen shift): broken S1–H3; formed N2–H3; Ea = 27 ± 1 kcal/mol; ΔE = 13 ± 1 kcal/mol

CN(C)C(C)(S)[O:3][CH2:2][CH3:1] → CN(C)C(C)(S)[OH:3].[CH2:1]=[CH2:2] (loss of ethylene): broken C1–H4, C2–O3; formed O3–H4; Ea = 70 ± 1 kcal/mol; ΔE = 18 ± 1 kcal/mol

CC[O:1][C:2](C)(S)[N:3](C)[CH3:4] → C/[C:2](S)=[N:3]/C.CC[O:1][CH3:4] (fragmentation): broken O1–C2, N3–C4; formed O1–C4; Ea = 95 ± 1 kcal/mol; ΔE = 12 ± 1 kcal/mol

* * *

CC1=NO[CH2:2]S1.CC[C:1]1=C(C=O)OO1 → CC[CH:1]1OO/C1=C/[O-].Cc1no[cH:2][s+]1 (hydrogen transfer between molecules): broken C2–H3; formed C1–H3; Ea = 42 ± 2 kcal/mol; ΔE = 38 ± 2 kcal/mol

C1O[N:4]=C([CH3:3])S1.CC[C:1]1=[C:2](C=O)OO1 → CC[C@H:1]1OO[C@:2]1(C=O)[N:4]1OCSC1=[CH2:3] (addition): broken C3–H5; formed C1–H5, C2–N4; Ea = 43 ± 1 kcal/mol; ΔE = 0 ± 1 kcal/mol